Calculated relative energies of isomers, kJ/mol (gas phase, electronic energies; best shapes found)

C[C@]1(O)CC[C@@H](Br)C12CC2 < CC(=O)CCC(Br)C1CC1 < C/C(O)=C/CC(Br)C1CC1 < C=C(O)CCC(Br)C1CC1
0, 12 ± 3, 52 ± 3, 63 ± 3

---

CC(CCC(N)=O)[Si](C)(C)Br < C[Si](C)(C)C(Br)CCC(N)=O < C[Si](C)(C)CC(Br)CC(N)=O < C[Si](C)(C)C(Br)CCC(=N)O
0, 100 ± 3, 104 ± 3, 154 ± 3

---

C=C(NC(C)=O)C1=CCP1 < C=CC1=PCC1OC(C)=N < C=C=C1PCC1OC(C)=N
0, 53 ± 3, 122 ± 3

---

O=C/C=C\[C@H]1[SiH2]CC[C@@H]1Br < [SiH3]CCC(Br)c1ccco1 < [SiH3]CC/C(Br)=C1/C=CCO1 < [SiH3]CC/C(Br)=C1\C=CCO1 < O=C/C=C\C=C(/Br)CC[SiH3] < [SiH3]C[C@H]1[C@H](Br)[C@@]12C=CCO2
0, 20 ± 3, 78 ± 3, 81 ± 3, 86 ± 3, 155 ± 3

---

C/C=C1\NCCC1OC < C=N/C(=C\C)C(C)OC < CO[C@H]1CCN2[C@@H]1[C@H]2C < C/C=C1\[NH2+]CC[C-]1OC
0, 65 ± 3, 75 ± 3, 275 ± 3

---

O=C=CC1CC(O)(O)O1 < O=C=C=CCC(O)(O)O < O=C(O)CC(O)C#CO < OC#CC1CC(O)(O)O1
0, 26 ± 2, 35 ± 2, 133 ± 2

---

C/C(F)=C1/CCCS1 < C=C/C(SC)=C(/C)F < C=C(F)/C(=C\C)SC
0, 74 ± 2, 89 ± 2

---

C/C(=N/N)C(C)CBr < C=C(NN)C(C)CBr < C/C(=[NH+]/[NH-])C(C)CBr
0, 46 ± 2, 88 ± 2

---

CC(C#N)CS < CCC(S)C#N < CC1CSC1=N < CC(=C=N)CS < CC1[C]NSC1
0, 11 ± 2, 33 ± 2, 109 ± 2, 178 ± 2

---

O=CC1(Br)COCCO1 < C=COCC(O)(Br)C=O < O=CC(=O)COCCBr < O=CCOC/C(Br)=C\O < C=COC(Br)(C=O)CO
0, 25 ± 3, 30 ± 3, 54 ± 3, 60 ± 3